[R]CS with ozone: calculated barriers for 7 substituents R (gas phase, no zero-point energy; relative to separate molecules; products in contact; lowest routes found; ±1.4 kcal/mol)

R = methoxycarbonyl: COC(=O)CS.O=[O+][O-] → COC(=O)C[S+]=O.[O-]O

| R | barrier relative to R = H (kcal/mol) | reaction energy (kcal/mol) |
|---|---|---|
| H | 0 | -48 |
| cyclobutyl | +2 | -47 |
| methoxycarbonyl | +2 | -53 |
| formyl | +3 | -48 |
| bromo | +3 | -46 |
| trifluoromethyl | +4 | -45 |
| acetyl | +4 | -51 |
(R = H: 8 kcal/mol)